Computed reactions, easiest found (electronic energies, gas phase; products apart; machine-learned potential)

Start: C[C@H]1[C@@H]2C(=O)[C@@]1(O)SC[C@@H]2Cl

| product | barrier (kcal/mol) | reaction energy (kcal/mol) |
|---|---|---|
| C/C=C(/O)SCC(Cl)C=C=O | 50.4 ± 0.8 | 14.0 ± 0.8 |
| C[C@@H]1C(=O)C(=O)[C@@H]1[C@@H](Cl)CS | 58.1 ± 0.8 | 5.1 ± 0.8 |
| C[C@@H]1C(O)=C(O)[C@@H]1[C@@H](Cl)C=S | 65.7 ± 2.1 | 24.6 ± 0.8 |
| CC[C@@H]1C(=O)C(=O)SC[C@@H]1Cl | 76.9 ± 0.8 | -18.0 ± 0.8 |

---

Start: CC=C=C1N(CO)CC1(C)C

| product | barrier (kcal/mol) | reaction energy (kcal/mol) |
|---|---|---|
| C/C=C/C1=NCC1(C)C.C=O | 28.2 ± 0.8 | 3.3 ± 0.8 |
| C/C=C\C1=NCC1(C)C.C=O | 28.9 ± 0.8 | 3.7 ± 0.8 |